Calculated relative energies of isomers, kcal/mol (gas phase, electronic energies; best shapes found)

CC1=NC(C)(F)C1=C(C)C  0.0
C=C(C)C1=C(C)NC1(C)F  7.4 ± 0.7
CC(C)=C=C(C)/N=C(\C)F  9.5 ± 0.7
C=C=NC(C)(F)C=C(C)C  11.9 ± 0.7

NBN=C=NSN=S  0.0
N[B-]1=NC23[N+]#[SH]2N3S1  10.1 ± 2.1
N/[BH-]=N/C12[N+]#S1=[N+]2[S-]  25.8 ± 2.1

C=NCC(O)(CC)CCN  0.0
CCC1(O)CCNN(C)C1  6.9 ± 0.7
C=NN(C)CC(C)(O)CC  18.7 ± 0.7
CCC(=O)CCNN(C)C  18.8 ± 0.7
CCNN(C)CC(=O)CC  19.2 ± 0.7
CCC1(O)C[CH-]N[NH+](C)C1  71.3 ± 0.7

O=C=C=C=C(Cl)C(=O)O  0.0
O=C=C(Cl)C#CC(=O)O  2.7 ± 0.6
O=C1OC(O)=C=C=C1Cl  34.9 ± 0.6

CC#CC(C)(C)CCl  0.0
CC#CC(C)(Cl)CC  0.4 ± 0.6
C/C=C1/CC1(C)CCl  6.0 ± 0.6

CB(O)C1=C(F)CNCC1  0.0
C=C/C(B(C)O)=C(/F)CN  15.9 ± 0.7
CB1O[C@@]12CCNC[C@H]2F  27.4 ± 0.7